Calculated reaction energies (electronic energies, gas phase; reactants and products apart; closed-shell steps only; machine-learned potential, ±0.5 kcal/mol)

# CC(C)(C)C1=CCCS1(=O)=O
- CC(C)(C)C1=S(=O)(O)CC=C1: energy change 46.6 kcal/mol  ([1,5] hydrogen shift)
- C=CS(=O)(=O)C(=C)C(C)(C)C: energy change 26.1 kcal/mol
- CC1(C)CC2CCS(=O)(O)=C21: energy change 59.5 kcal/mol

* * *

# CCNC(=N)N.C[C@@H]1S[C@H]1N=O
- CC[NH+](C(=N)N)C(C)C([S-])N=O: energy change 2.0 kcal/mol
- CCNC(=N)N[C@@H](C)[C@@H](S)N=O: energy change -13.5 kcal/mol

* * *

# C/N=C\C(C)C#N
- C#N.C=N/C=C\C: energy change 23.6 kcal/mol  (loss of hydrogen cyanide)
- C=N[C@@H]1C(=N)[C@H]1C: energy change 36.1 kcal/mol
- C.C=N/C=C/C#N: energy change 14.9 kcal/mol  (loss of methane)
- C.C=N/C=C\C#N: energy change 16.0 kcal/mol  (loss of methane)
- CN[C]C(C)C#N: energy change 29.5 kcal/mol  ([1,2] hydrogen shift)
- C#N.CC=C=NC: energy change 31.2 kcal/mol  (loss of hydrogen cyanide)